Computed reactions, easiest found (gas phase, electronic energies; reactants and products apart; closed-shell steps only; from a machine-learned potential, ±0.6 kcal/mol)

{"reactant": "C1=CCC=C1.FC/C=C\\CCl", "reactions_kcal_mol": [{"product": "FCC(CCCl)C1C=CC=C1", "barrier": 29.1, "reaction_energy": -26.2, "type": "addition"}, {"product": "FC[C@H](/C=C/Cl)[C@H]1C=CCC1", "barrier": 38.0, "reaction_energy": -21.5, "type": "addition"}]}


{"reactant": "C#CC/C=C/CCl.Cl", "reactions_kcal_mol": [{"product": "C=C1C[C@H]1[C@@H](Cl)CCl", "barrier": 37.1, "reaction_energy": -14.0}, {"product": "C#CCC(Cl)CCCl", "barrier": 39.0, "reaction_energy": -20.3, "type": "addition"}, {"product": "C#CCCC(Cl)CCl", "barrier": 39.6, "reaction_energy": -20.5, "type": "addition"}, {"product": "C=C(Cl)C/C=C/CCl", "barrier": 40.0, "reaction_energy": -31.2, "type": "addition"}, {"product": "Cl/C=C/C/C=C/CCl", "barrier": 46.3, "reaction_energy": -29.2, "type": "addition"}]}


{"reactant": "C=C(C)/C=C/CCl.F", "reactions_kcal_mol": [{"product": "CC(C)(F)/C=C/CCl", "barrier": 44.1, "reaction_energy": -12.9, "type": "addition"}, {"product": "CC(C)=CC(F)CCl", "barrier": 45.8, "reaction_energy": -10.2, "type": "addition"}, {"product": "C=C(C)C(F)CCCl", "barrier": 47.4, "reaction_energy": -10.6, "type": "addition"}, {"product": "C=C(C)CC(F)CCl", "barrier": 49.3, "reaction_energy": -9.5, "type": "addition"}, {"product": "CC(/C=C/CCl)CF", "barrier": 53.6, "reaction_energy": -6.9, "type": "addition"}, {"product": "C/C(=C/CCCl)CF", "barrier": 56.7, "reaction_energy": -7.4, "type": "addition"}]}


{"reactant": "C1=CCC=C1.S/C=C/CCl", "reactions_kcal_mol": [{"product": "S=C[C@H](CCl)[C@@H]1C=CCC1", "barrier": 18.9, "reaction_energy": -20.4, "type": "addition"}, {"product": "S=C[C@H](CCl)[C@H]1C=CCC1", "barrier": 20.3, "reaction_energy": -20.8, "type": "addition"}]}


{"reactant": "Cl/C=C/CCl.NO", "reactions_kcal_mol": [{"product": "ONC(CCl)CCl", "barrier": 47.2, "reaction_energy": -24.1, "type": "addition"}, {"product": "NOC(CCl)CCl", "barrier": 50.5, "reaction_energy": -19.1, "type": "addition"}]}


{"reactant": "CNC#CC#CC[SiH2]N", "reactions_kcal_mol": [{"product": "CNC=C=C=C1C[SiH]1N", "barrier": 56.3, "reaction_energy": 7.5}, {"product": "C=C=CC#CNC.N=[SiH2]", "barrier": 58.8, "reaction_energy": 60.4}, {"product": "CN1C=C1C#CC[SiH2]N", "barrier": 71.1, "reaction_energy": 37.7}, {"product": "CNC1=C=C=CC[SiH2]N1", "barrier": 71.1, "reaction_energy": -6.3}, {"product": "CN=C=C=C=CC[SiH2]N", "barrier": 76.1, "reaction_energy": -0.9, "type": "[1,5] hydrogen shift"}]}